Reactions found by calculation (electronic energies, gas phase; relative to separate molecules; products apart, ions in contact; closed-shell steps only)

reactant: C1OC([O:1][N:2]2O[NH:3]2)O1.NC1=[CH:4]C=NC1
product: C1OC([O-:1])O1.O1[N:2]=[N:3]1.[NH2+]=C1CN=C[CH2:4]1
bonds: broken O1–N2, N3–H5; formed H5–C4
barrier: 1.36 ± 0.04 eV
reaction energy: +1.00 ± 0.04 eV


reactant: CCC[C:1]#C[NH:2][O:3][CH3:4]
product: CCC[CH:1]=C=[NH:2].[O:3]=[CH2:4]
bonds: broken N2–O3, C4–H5; formed C1–H5
barrier: 1.06 ± 0.02 eV
reaction energy: -1.61 ± 0.02 eV

reactant: CON[C:4]#C[CH2:3][CH2:2][CH3:1]
product: CON[CH:4]=C=[CH2:3].[CH2:1]=[CH2:2]
bonds: broken C1–H5, C2–C3; formed C4–H5
barrier: 2.53 ± 0.02 eV
reaction energy: +1.03 ± 0.03 eV

reactant: CC[CH2:1]C#C[NH:2][O:3]C
product: CC[CH:1]=C=C=[NH:2].C[OH:3]
bonds: broken C1–H4, N2–O3; formed O3–H4
barrier: 2.79 ± 0.02 eV
reaction energy: -0.83 ± 0.02 eV


reactant: C=C(CS)C(C)[CH2:1][CH2:2][NH2:3]
product: C=C(CS)C(C)[CH:1]=[CH2:2].[NH3:3]
bonds: broken C1–H4, C2–N3; formed N3–H4
barrier: 3.16 ± 0.03 eV
reaction energy: +0.59 ± 0.03 eV

reactant: CC(C[CH2:3]N)[C:2](CS)=[CH2:1]
product: C[C@@H]1C[C@H:3](N)[CH2:1][C@@H:2]1CS
bonds: broken C3–H4; formed C1–C3, C2–H4
barrier: 4.54 ± 0.03 eV
reaction energy: -0.70 ± 0.03 eV


reactant: OC([S:1][PH2:2])=[C:3](F)F
product: OC(=[S:1])[C:3](F)(F)[PH2:2]
bonds: broken S1–P2; formed P2–C3
barrier: 2.09 ± 0.02 eV
reaction energy: -0.36 ± 0.02 eV

reactant: O[C:1](S[PH2:2])=[C:3](F)F
product: O[C:1]1([CH:3](F)F)S[PH:2]1
bonds: broken P2–H4; formed C1–P2, C3–H4
barrier: 2.34 ± 0.09 eV
reaction energy: -0.76 ± 0.02 eV

reactant: FC(F)=[C:2]([OH:1])[S:3]P
product: FC(F)=[C:2]=[O:1].P[SH:3]
bonds: broken O1–H4, C2–S3; formed S3–H4
barrier: 2.36 ± 0.02 eV
reaction energy: +1.55 ± 0.02 eV